Partners for CC(=O)OCN=C=O: lowest computed barriers found (gas phase, electronic energies; reactants and products apart; from a machine-learned potential, ±3 kJ/mol)

- acetic acid → CC(=O)OC(C)(O)OCN=C=O (barrier 69 kJ/mol, reaction energy 24 kJ/mol)
- hydrogen bromide → CC(=O)OCNC(=O)Br (barrier 71 kJ/mol, reaction energy -77 kJ/mol)
- nitrone → CC(=O)OC/N=C1/OCN(C)O1 (barrier 79 kJ/mol, reaction energy -36 kJ/mol)
- hydrogen chloride → CC(=O)OCNC(=O)Cl (barrier 91 kJ/mol, reaction energy -72 kJ/mol)
- dimethylamine → CC(=O)N(C)C.O=C=NCO (barrier 107 kJ/mol, reaction energy -13 kJ/mol)
- boron trifluoride → CC(=O)F.O=C=NCOB(F)F (barrier 107 kJ/mol, reaction energy 48 kJ/mol)
- ethanol → CCOC(=O)NCOC(C)=O (barrier 122 kJ/mol, reaction energy -125 kJ/mol)
- hydrogen fluoride → CC(=O)OCNC(=O)F (barrier 125 kJ/mol, reaction energy -83 kJ/mol)
- methylamine → CNC(C)(O)OCN=C=O (barrier 140 kJ/mol, reaction energy 2 kJ/mol)
- water → CC(=O)OCNC(=O)O (barrier 149 kJ/mol, reaction energy -109 kJ/mol)
- silane → CC(=O)OC/N=C/O[SiH3] (barrier 162 kJ/mol, reaction energy -130 kJ/mol)
- hydrogen sulfide → CC(=O)OC/N=C(/O)S (barrier 171 kJ/mol, reaction energy -4 kJ/mol)